Loss of propene: 8 computed examples (electronic energies, gas phase; closed-shell steps only; machine-learned potential, ±0.5 kcal/mol)

(barrier; kcal/mol)
C=CC[C@@H](C)[C@@H](C)CO>>C/C=C(/C)CO.C=CC  57.8
CCCN(N)C(C)=S>>C/C(S)=N/N.C=CC  54.6
C=CC[C@@H](C)[C@@H](C)CO>>C=CC.C=CC(C)CO  60.0
CCCN=C(F)F>>C=CC.N=C(F)F  80.3
C=CC(C#CC)C(C)C>>C=CC.C=CC=C=CC  58.4
C=C(C)CC(C)=C(O)O>>C=C(C)C(=O)O.C=CC  52.9
CCCN(N)C(C)=S>>C=CC.CC(=S)NN  82.1
C=C(C)C(N)(NC)SC>>C/N=C(\N)SC.C=CC  76.2